Loss of propene, calculated (gas phase, electronic energies; closed-shell steps only; machine-learned potential)

barrier in kJ/mol
CC(C)C(O)N=S | C=CC.O/C=N\S | 119 ± 9
CCCO/C=C\COC | C=CC.COCCC=O | 209 ± 2
C=CCN/C=C\c1ccncc1 | C=CC.N=C=Cc1ccncc1 | 253 ± 4
C=CCN/C=C/NC(C)=O | C=CC.CC(=O)NC=C=N | 259 ± 3
C=CCNC=C | C=C=N.C=CC | 266 ± 2
C=CCN/C=C\Br | C=CC.N=C=CBr | 267 ± 2
C=CCN/C=C/CCO | C=CC.N=C=CCCO | 269 ± 3
CCCNC(=O)CBr | C=CC.N=C(O)CBr | 270 ± 2
CC1=NN(C(C)C)C=CC1 | C=CC.CC1=NN=CCC1 | 280 ± 3
C=CCN/C=C\C#CC | C=CC.CC#CC=C=N | 286 ± 3
C=C(C)C(O)(F)C1=NC1 | C=CC.O=C(F)C1=NC1 | 357 ± 3
CC(C)CCCOP | C=CC.CCCOP | 403 ± 9